Calculated barriers (electronic energies, gas phase; closed-shell steps only; from a machine-learned potential)

{
 "reactant": "OCC(O)CB(O)O",
 "reactions_kcal_mol": [
  {
   "product": "O.OB1CC(O)CO1",
   "barrier": 32.8,
   "error": 0.6,
   "type": "loss of water"
  },
  {
   "product": "C=CCO.OB(O)O",
   "barrier": 42.6,
   "error": 0.6
  },
  {
   "product": "CC(O)COB(O)O",
   "barrier": 60.4,
   "error": 0.6
  },
  {
   "product": "O.OC/C=C/B(O)O",
   "barrier": 70.0,
   "error": 0.6,
   "type": "loss of water"
  },
  {
   "product": "O.O/C=C/CB(O)O",
   "barrier": 70.8,
   "error": 0.6,
   "type": "loss of water"
  },
  {
   "product": "O.OC/C=C\\B(O)O",
   "barrier": 71.4,
   "error": 0.6,
   "type": "loss of water"
  },
  {
   "product": "OB(O)O.OC1CC1",
   "barrier": 73.3,
   "error": 0.7
  },
  {
   "product": "C=C(O)CB(O)O.O",
   "barrier": 80.0,
   "error": 0.6,
   "type": "loss of water"
  },
  {
   "product": "CB(O)O.O=CCO",
   "barrier": 91.8,
   "error": 0.6
  },
  {
   "product": "CO.O=CCB(O)O",
   "barrier": 101.9,
   "error": 0.6,
   "type": "loss of methanol"
  }
 ]
}
{
 "reactant": "C#CCC[C@H](O)[C@@H]1CO1",
 "reactions_kcal_mol": [
  {
   "product": "C#CCCC(O)CC=O",
   "barrier": 58.2,
   "error": 2.0
  },
  {
   "product": "C1=CO[C@H]([C@@H]2CO2)CC1",
   "barrier": 80.3,
   "error": 0.4
  }
 ]
}
{
 "reactant": "OCCCCl",
 "reactions_kcal_mol": [
  {
   "product": "C=C.C=O.Cl",
   "barrier": 55.3,
   "error": 0.4
  },
  {
   "product": "C=CCO.Cl",
   "barrier": 62.5,
   "error": 0.4,
   "type": "loss of hydrogen chloride"
  },
  {
   "product": "CC(Cl)CO",
   "barrier": 66.2,
   "error": 0.4
  },
  {
   "product": "C1COC1.Cl",
   "barrier": 67.7,
   "error": 0.4,
   "type": "loss of hydrogen chloride"
  },
  {
   "product": "C=CCCl.O",
   "barrier": 70.2,
   "error": 0.3,
   "type": "loss of water"
  },
  {
   "product": "C=C.OCCl",
   "barrier": 76.5,
   "error": 0.3,
   "type": "loss of ethylene"
  },
  {
   "product": "O=CCCCl.[H][H]",
   "barrier": 91.1,
   "error": 0.4,
   "type": "loss of hydrogen"
  },
  {
   "product": "C=CO.CCl",
   "barrier": 94.8,
   "error": 2.0,
   "type": "loss of chloromethane"
  },
  {
   "product": "C=O.CCCl",
   "barrier": 95.5,
   "error": 0.4,
   "type": "loss of formaldehyde"
  },
  {
   "product": "ClC1CC1.O",
   "barrier": 101.3,
   "error": 0.3,
   "type": "loss of water"
  },
  {
   "product": "CC(O)CCl",
   "barrier": 102.9,
   "error": 0.4
  }
 ]
}
{
 "reactant": "CC(=O)CCCO",
 "reactions_kcal_mol": [
  {
   "product": "CC1(O)CCCO1",
   "barrier": 37.2,
   "error": 0.3
  },
  {
   "product": "C=C(C)O.C=CO",
   "barrier": 66.2,
   "error": 0.3
  },
  {
   "product": "C=C(O)CCCO",
   "barrier": 70.1,
   "error": 0.3,
   "type": "[1,3] hydrogen shift"
  },
  {
   "product": "C/C(O)=C\\CCO",
   "barrier": 70.6,
   "error": 0.3,
   "type": "[1,3] hydrogen shift"
  },
  {
   "product": "C=CCC(C)=O.O",
   "barrier": 72.8,
   "error": 0.3,
   "type": "loss of water"
  },
  {
   "product": "C.O=C1CCCO1",
   "barrier": 73.2,
   "error": 0.3,
   "type": "loss of methane"
  },
  {
   "product": "C/C(O)=C/CCO",
   "barrier": 74.3,
   "error": 0.3,
   "type": "[1,3] hydrogen shift"
  },
  {
   "product": "CCCOC(C)=O",
   "barrier": 80.4,
   "error": 0.3
  },
  {
   "product": "CC(=O)CCC=O.[H][H]",
   "barrier": 94.6,
   "error": 0.3,
   "type": "loss of hydrogen"
  },
  {
   "product": "C=O.CCC(C)=O",
   "barrier": 95.0,
   "error": 0.3,
   "type": "loss of formaldehyde"
  }
 ]
}
{
 "reactant": "CC(=O)OC(O)COc1ccccc1",
 "reactions_kcal_mol": [
  {
   "product": "CC(=O)O.O=CCOc1ccccc1",
   "barrier": 22.9,
   "error": 0.6,
   "type": "loss of acetic acid"
  }
 ]
}
{
 "reactant": "CC(O)Cc1cccs1",
 "reactions_kcal_mol": [
  {
   "product": "C=C1CC=CS1.CC=O",
   "barrier": 54.0,
   "error": 0.6,
   "type": "loss of acetaldehyde"
  },
  {
   "product": "C/C=C/c1cccs1.O",
   "barrier": 70.5,
   "error": 0.6,
   "type": "loss of water"
  },
  {
   "product": "C=C1CC=CS1.C=CO",
   "barrier": 72.6,
   "error": 0.6
  },
  {
   "product": "C=CCc1cccs1.O",
   "barrier": 72.7,
   "error": 0.6,
   "type": "loss of water"
  },
  {
   "product": "C[C@H]1C[C@]2(CC=CS2)O1",
   "barrier": 75.6,
   "error": 0.6
  },
  {
   "product": "C=C1C=CCS1.CC=O",
   "barrier": 77.5,
   "error": 0.6,
   "type": "loss of acetaldehyde"
  },
  {
   "product": "C[C@H]1C[C@]2(C=CCS2)O1",
   "barrier": 82.8,
   "error": 0.7
  },
  {
   "product": "CC=O.Cc1cccs1",
   "barrier": 89.5,
   "error": 0.6,
   "type": "loss of acetaldehyde"
  },
  {
   "product": "C.O=CCc1cccs1",
   "barrier": 91.5,
   "error": 0.6,
   "type": "loss of methane"
  }
 ]
}